Calculated barriers (electronic energies, gas phase)

C/C=[C:1]1/C(OC)=C[CH2:2]1 → CC=[C:1]=C(C=[CH2:2])OC (ring opening): broken C1-C2; barrier 43.7 ± 0.3 kcal/mol

C/C=C1\C[CH:1]=C1O[CH3:2] → C/C=C1\C[CH2:1][C-]1[O+]=[CH2:2] ([1,4] hydrogen shift): broken C2-H3; formed C1-H3; barrier 63.4 ± 0.3 kcal/mol

C/C=C1\[CH2:1][CH:2]=[C:3]1OC → C/C=C1\[C@@H:1]2[CH2:2][C@:3]12OC (rearrangement): broken C1-H4; formed C1-C3, C2-H4; barrier 83.2 ± 2.0 kcal/mol

COC1=C[CH2:2]/C1=[CH:1]\C → COC1=C[CH:2]=C1[CH2:1]C ([1,3] hydrogen shift): broken C2-H3; formed C1-H3; barrier 88.6 ± 0.3 kcal/mol